Isomers by computed energy, kcal/mol (gas phase, no zero-point energy; best shapes found; ±0.5 kcal/mol)

isomer,energy
C=C(NC)C(=N)F,0.0
CNC1=C(F)NC1,30.9
C=[NH+][C-](F)/C=N\C,43.0
CNC1[CH-][NH+]=C1F,64.6